Isomers by computed energy, kcal/mol (gas phase, no zero-point energy; best shapes found; machine-learned potential)

isomer,energy
O=C(P)NCO,0.0
OC/N=C(/O)P,14.6 ± 0.4
C=NC(O)(O)P,22.1 ± 0.4

isomer,energy
NC#CSNCN,0.0
NC1[C]SNCN1,9.6 ± 0.5
N=C[C]SNCN,18.2 ± 0.5
N/C=[C-]/[S+]=N/CN,19.8 ± 0.5

isomer,energy
CC1=C(Br)N=C(CCF)C1,0.0
C=C[C@]1(F)C[C@H](C)C(Br)=N1,1.4 ± 0.7
C[C@H]1C[C@@]2(C[C@H]2F)N=C1Br,15.4 ± 0.7
C[C@H]1CC2=N[C@]1(Br)[C@H](F)C2,75.8 ± 2.1

isomer,energy
CC(C)(C)C1CS1,0.0
CC(C)(C)CC=S,2.8 ± 0.5
CC(C)(C)/C=C/S,3.6 ± 0.5

isomer,energy
C=C(C)[C@H](OC)[Si@H](C)Cl,0.0
C=C(C)[C@H](OC)[Si@@H](C)Cl,0.1 ± 0.6
C=C(CCl)C(OC)[SiH2]C,41.1 ± 0.6

isomer,energy
N=C(N)NCON,0.0
NOCN=C(N)N,0.1 ± 0.5
C=NC(N)(N)ON,11.1 ± 0.5

isomer,energy
C[C@H]1NN(C)C(=O)[C@@]1(C)O,0.0
CC(=O)C(C)NN(C)C=O,10.3 ± 0.7
CCNN(C)C(=O)C(C)=O,13.4 ± 0.7
C/N=N/[C@H](C)[C@](C)(O)C=O,25.0 ± 0.7
C=CNN(C)/C(O)=C(\C)O,44.3 ± 0.7
C[C@H]1N2N(C)[C@]2(O)[C@@]1(C)O,47.1 ± 0.7
CC1N[NH+](C)C(=O)C1(C)[O-],48.2 ± 0.7
C[C-]1N[NH+](C)C(=O)C1(C)O,76.1 ± 0.7

isomer,energy
CC1(C)CCC(C=O)O1,0.0
CC(C)CCC(=O)C=O,2.8 ± 0.4
CC(C)(O)C/C=C/C=O,6.0 ± 0.4
CC1(C)CC/C(=C\O)O1,7.1 ± 0.4
CC(C)(O)C/C=C\C=O,8.9 ± 0.4
CC(C)(O)CCC=C=O,10.1 ± 0.4
C=C(C)CCC(O)C=O,11.2 ± 0.4
CCC(C)(C)OC=C=O,28.0 ± 0.4

isomer,energy
C[C@H]1CC(C=O)=C[C@@]1(C)Br,0.0
CC1=C[C@](C)(C=O)C[C@H]1Br,2.3 ± 0.7
C=CC(C)(Br)/C=C(\C)C=O,22.7 ± 0.7
CC(=C=O)[C@H]1[C@H](C)[C@]1(C)Br,29.4 ± 0.7

isomer,energy
CC[C@]1(O)OCN[C@H]1OC,0.0
C=NC(OC)C(O)(O)CC,9.6 ± 0.7
CC/C(O)=C(/NCO)OC,16.9 ± 0.7